Calculated relative energies of isomers, kJ/mol (electronic energies, gas phase; best shapes found; from a machine-learned potential, ±3 kJ/mol)

CC#CC1=N[C@@H](O)[C@H](C)CC1 < C=C(C#CC)/N=C(/O)C(C)C < CC#C/C(CCCC)=N/C=O
0, 37, 40